Computed reactant, transition state and product (gas phase, electronic energies; machine-learned potential, ±0.6 kcal/mol)

CCSC(O)C(C)(C)Br → Br.CCSC(C)(C)C=O (loss of hydrogen bromide)

Start (Å)
C -2.6 2.1 0.6
C -1.5 1.0 0.9
S -1.4 -0.1 -0.4
C -0.1 -1.3 0.1
O -0.2 -1.4 1.5
C 1.3 -0.9 -0.5
C 1.3 -1.0 -2.0
C 1.8 0.4 0.1
Br 2.5 -2.4 0.2
H -2.3 2.7 -0.3
H -2.7 2.8 1.5
H -3.5 1.6 0.5
H -0.5 1.5 1.1
H -1.7 0.5 1.8
H -0.4 -2.2 -0.4
H 0.5 -2.0 1.7
H 0.6 -0.2 -2.4
H 2.3 -0.8 -2.3
H 0.9 -1.9 -2.4
H 1.2 1.2 -0.3
H 1.7 0.4 1.2
H 2.8 0.5 -0.2

Saddle point (Å), 28.2 kcal/mol above the start
C -2.5 1.9 0.7
C -1.5 0.9 1.0
S -1.3 -0.2 -0.4
C -0.0 -1.4 0.1
O 0.1 -1.4 1.5
C 0.9 -0.5 -0.6
C 1.1 -0.8 -2.1
C 1.6 0.6 -0.0
Br 2.8 -2.3 0.5
H -2.2 2.6 -0.1
H -2.7 2.5 1.6
H -3.5 1.5 0.4
H -0.5 1.3 1.3
H -1.8 0.2 1.8
H -0.2 -2.4 -0.4
H 1.0 -1.8 1.6
H 1.1 0.1 -2.7
H 2.0 -1.3 -2.2
H 0.3 -1.5 -2.5
H 1.3 1.6 -0.5
H 1.5 0.6 1.0
H 2.6 0.5 -0.3

Product (Å), 3.6 kcal/mol from the start
C -2.3 1.8 1.3
C -0.9 1.2 0.9
S -1.0 0.7 -0.9
C -0.1 -1.7 -0.2
O 0.3 -2.0 0.9
C 0.4 -0.5 -1.0
C 0.5 -0.8 -2.5
C 1.7 0.1 -0.5
Br 1.9 -0.5 3.4
H -2.5 2.6 0.7
H -2.2 2.1 2.3
H -3.1 1.0 1.2
H -0.1 1.9 1.0
H -0.7 0.3 1.5
H -0.9 -2.2 -0.7
H 1.3 -1.2 2.3
H 0.7 0.1 -3.1
H 1.3 -1.6 -2.7
H -0.5 -1.3 -2.9
H 2.0 1.0 -1.1
H 1.7 0.4 0.5
H 2.5 -0.6 -0.6

Changing bonds at start, saddle and product (Å; atoms numbered as listed): S3-C4 1.82, 1.87, 2.59; O5-H16 0.96, 1.00, 1.92; C6-Br9 2.00, 2.90, 4.72; S3-C6 2.79, 2.19, 1.83; Br9-H16 2.51, 2.21, 1.43


N[C@H]1CCCC[C@@H]1Cl → Cl.NC1=CCCCC1 (loss of hydrogen chloride)

Start (Å)
N 0.1 1.3 2.1
C -0.1 0.3 1.0
C -0.9 1.0 -0.1
C -1.1 0.1 -1.4
C -0.4 -1.2 -1.2
C 1.1 -1.1 -0.8
C 1.2 -0.1 0.5
Cl 2.1 -1.0 1.8
H 0.6 0.8 2.9
H -0.8 1.6 2.4
H -0.7 -0.6 1.4
H -0.5 1.9 -0.3
H -1.9 1.2 0.3
H -2.1 0.0 -1.6
H -0.6 0.7 -2.2
H -0.9 -1.8 -0.5
H -0.4 -1.8 -2.2
H 1.5 -2.0 -0.5
H 1.6 -0.6 -1.6
H 1.8 0.7 0.2

Saddle point (Å), 48.2 kcal/mol above the start
N 0.3 1.6 1.8
C 0.1 0.7 0.8
C -1.1 0.9 -0.1
C -1.1 0.1 -1.4
C -0.4 -1.2 -1.2
C 1.0 -1.0 -0.8
C 1.2 -0.1 0.3
Cl 1.2 -1.8 2.3
H 0.9 1.3 2.6
H -0.6 1.9 2.3
H -0.1 -0.4 1.3
H -1.2 2.0 -0.2
H -2.0 0.6 0.5
H -2.1 0.0 -1.8
H -0.5 0.7 -2.1
H -0.9 -1.8 -0.5
H -0.4 -1.8 -2.2
H 1.6 -1.9 -0.6
H 1.6 -0.5 -1.6
H 2.1 0.1 0.8

Product (Å), 2.4 kcal/mol from the start
N 0.4 1.8 1.7
C 0.2 0.8 0.7
C -1.1 0.8 0.0
C -1.1 0.2 -1.4
C -0.4 -1.1 -1.3
C 1.1 -0.9 -0.9
C 1.2 0.0 0.3
Cl -0.1 -1.9 2.7
H 1.2 1.6 2.3
H -0.5 1.9 2.2
H 0.3 -1.1 1.8
H -1.5 1.9 -0.1
H -1.8 0.3 0.7
H -2.1 0.1 -1.7
H -0.6 0.9 -2.1
H -0.9 -1.8 -0.6
H -0.4 -1.6 -2.3
H 1.5 -1.9 -0.6
H 1.7 -0.5 -1.7
H 2.2 0.1 0.8

Changing bonds at start, saddle and product (Å; atoms numbered as listed): C2-H11 1.10, 1.19, 2.27; C7-Cl8 1.81, 2.59, 3.41; Cl8-H11 2.86, 2.09, 1.30